Loss of methane, calculated (gas phase, electronic energies; closed-shell steps only; machine-learned potential)

(barrier; kcal/mol)
- CC/C(Cl)=C/C(C)C → C.C=C/C=C(\Cl)CC: 79.4 ± 2.1
- COC1OCC=CC1(C)C → C.COC1OC=CC=C1C: 79.9 ± 0.4
- CC[C@H](C)[Si@H](CC)CCO → C.C/C=C/[SiH](CC)CCO: 89.1 ± 2.1
- CC/C=C(\NC)NO → C.C=C/C(=N/C)NO: 66.4 ± 0.6
- CP(C)C(Cl)CO → C.C/P=C(/Cl)CO: 99.9 ± 0.5
- CC[C@H](N)[C@](C)(O)CC → C.CCC(=O)C(N)CC: 85.4 ± 0.6
- COCCC(=N)P → C.N=C1CCOP1: 92.0 ± 2.1
- CCN[C@]1(C)CO[C@](C)(Br)O1 → C.CC/N=C1/COC(C)(Br)O1: 101.4 ± 0.8
- CC/C(N)=C(\N)C(N)S → C.C=C(N)C(=N)C(N)S: 69.3 ± 0.6
- C=C(C)C(C)(C)C(C)O → C.C=C(C)C(C)(C)C=O: 90.3 ± 0.4
- CC(C)(C)[Si](C)(C)C#N → C.CC1(C)C[Si]1(C)C#N: 100.2 ± 0.6
- C=C(C)/N=C(\C)CCC → C.C=C=N/C(C)=C\CC: 107.6 ± 0.7